Calculated reactions (gas phase, no zero-point energy; relative to separate molecules; closed-shell steps only; machine-learned potential)

C=CC[CH:2]1C[S+:1]1[B-:3](F)(F)[F:4] → C=CC[CH:2](C[S:1][B:3](F)F)[F:4] (rearrangement): broken S1–C2, B3–F4; formed C2–F4; barrier 181 ± 3 kJ/mol

C=CCC1[CH2:1][S+:2]1[B-:3](F)(F)[F:4] → C=CCC([CH2:1][F:4])[S:2][B:3](F)F (rearrangement): broken C1–S2, B3–F4; formed C1–F4; barrier 206 ± 3 kJ/mol

O=C([SiH3])[CH:1]([OH:2])[Cl:3] → O=C([SiH3])[CH:1]=[O:2].[ClH:3] (loss of hydrogen chloride): broken C1–Cl3, O2–H4; formed Cl3–H4; barrier 164 ± 2 kJ/mol

O=[C:1]([SiH3:2])[CH:3](Cl)[OH:4] → Cl[CH:3]=[O:4].[O+]#[C-:1].[SiH4:2] (fragmentation): broken C1–Si2, C1–C3, O4–H5; formed Si2–H5; barrier 251 ± 2 kJ/mol

OC(Cl)C(=[O:1])[SiH3:2] → OC(Cl)C([OH:1])=[SiH2:2] ([1,3] hydrogen shift): broken Si2–H3; formed O1–H3; barrier 267 ± 2 kJ/mol

O=[C:1](C(Cl)[OH:3])[SiH3:2] → O=[CH:1]C(Cl)[O:3][SiH3:2] (rearrangement): broken C1–Si2, O3–H4; formed C1–H4, Si2–O3; barrier 293 ± 2 kJ/mol

O[CH:3]([C:2]([SiH3])=[O:1])[Cl:4] → O[C:3][C:2]([SiH3])([OH:1])[Cl:4] (rearrangement): broken C3–Cl4, C3–H5; formed O1–H5, C2–Cl4; barrier 307 ± 2 kJ/mol

CC1=[CH:1]OC[CH2:2][CH2:3][O:4]1 → CC([CH2:1]OC[CH:2]=[CH2:3])=[O:4] (rearrangement): broken C2–H5, C3–O4; formed C1–H5; barrier 225 ± 1 kJ/mol

C[C:1]1=C[O:2][CH2:3][CH2:4]CO1 → C[CH:1](C=[O:2])OC[CH:4]=[CH2:3] (rearrangement): broken O2–C3, C4–H5; formed C1–H5; barrier 231 ± 1 kJ/mol

CC1=[CH:1]OCC[CH2:2][O:3]1 → CC([CH:1]1OCC[CH2:2]1)=[O:3] ([1,3] shift of a group): broken C2–O3; formed C1–C2; barrier 244 ± 8 kJ/mol

CC1=COC[CH2:1][CH2:2][O:3]1 → C/C(=C/OC[CH:1]=[CH2:2])[OH:3] (rearrangement): broken C1–H4, C2–O3; formed O3–H4; barrier 301 ± 1 kJ/mol

CC1=COC[CH2:1][CH2:2][O:3]1 → CC1=COC[CH:1]([CH3:2])[O:3]1 (rearrangement): broken C1–H4, C2–O3; formed C1–O3, C2–H4; barrier 365 ± 1 kJ/mol

CC1=C[O:1][CH2:2][CH2:3]CO1 → CC1=C[O:1][CH:3]([CH3:2])CO1 (rearrangement): broken O1–C2, C3–H4; formed O1–C3, C2–H4; barrier 370 ± 2 kJ/mol

CC[C@:1]1([CH3:2])O[C@@H](OC)C[CH2:3]1 → CC[C:1](OC(C[CH3:3])OC)=[CH2:2] (rearrangement): broken C1–C3, C2–H4; formed C3–H4; barrier 468 ± 2 kJ/mol

CNCN[C:1](NN)([NH2:2])[OH:3] → CNCN[C:1](NN)=[NH:2].[OH2:3] (loss of water): broken C1–O3, N2–H4; formed O3–H4; barrier 179 ± 3 kJ/mol

CNCN[C:1](NN)([NH2:2])[OH:3] → CNCN[C:1](NN)=[O:3].[NH3:2] (loss of ammonia): broken C1–N2, O3–H4; formed N2–H4; barrier 202 ± 3 kJ/mol

CNC[NH:1][C:2](O)(NN)[NH2:3] → CNC[NH2:1].NN[C:2](O)=[NH:3] (fragmentation): broken N1–C2, N3–H4; formed N1–H4; barrier 255 ± 3 kJ/mol

CSCC(Cl)[OH:1].C[SiH2][CH:3]=[CH2:2] → C[SiH2][CH2:3][CH2:2][O:1]C(Cl)CSC (addition): broken O1–H4; formed O1–C2, H4–C3; barrier 214 ± 3 kJ/mol

CS[CH2:1]C(O)Cl.C[SiH2][CH:3]=[CH2:2] → C[SiH2][CH2:3][CH2:2][C@@H:1](SC)[C@H](O)Cl (addition): broken C1–H4; formed C1–C2, H4–C3; barrier 335 ± 3 kJ/mol